Hydrogen shift, calculated barrier and reaction energy (electronic energies, gas phase; closed-shell steps only; machine-learned potential)

barrier, reaction energy in kcal/mol
C=C=C1CC(=S)CNN1>>C=C=C1CC([S-])=CN[NH2+]1  56 ± 1  42 ± 1
C=C=C1CC(=S)CNN1>>C=C=C1CC([S-])CN=[NH+]1  58 ± 1  32 ± 2
CC1N=C1[BH2-]N1C=[NH+]NC1>>CC1N=C1[BH2-][NH+]1C=[NH+][N-]C1  63 ± 1  31 ± 1
C=C1NCC(=O)C(=O)N1>>C=C1N=C([O-])C(=O)C[NH2+]1  68 ± 1  40 ± 1
CCOC1(N)NCCC1=O>>CCOC1(N)[NH2+]CC=C1[O-]  63 ± 1  29 ± 1
CC1=C(C)OCN1>>CC1=[NH+][CH-]OC1C  65 ± 1  37 ± 1